Calculated start, saddle point and product (gas phase, electronic energies; ±3 kJ/mol)

CC(=O)NC1=NNCC1 → C/C(O)=N\C1=NNCC1 ([1,3] hydrogen shift)

Reactant (Å):
N 0.27 -0.39 2.11
N 0.44 -0.61 0.72
C -0.23 0.29 0.11
C -1.00 1.21 1.02
C -1.00 0.35 2.27
N -0.22 0.51 -1.26
C 0.51 -0.09 -2.28
C 1.56 -1.08 -1.90
O 0.27 0.24 -3.42
H 0.25 -1.29 2.56
H -0.44 2.14 1.16
H -1.99 1.45 0.65
H -1.86 -0.32 2.26
H -0.99 0.92 3.20
H -0.89 1.17 -1.61
H 1.12 -1.94 -1.40
H 2.08 -1.38 -2.80
H 2.26 -0.64 -1.18

Transition state (Å), 172 kJ/mol above it:
N 0.21 -0.42 2.17
N 0.30 -0.69 0.78
C -0.31 0.25 0.16
C -0.97 1.25 1.06
C -0.98 0.45 2.36
N -0.32 0.40 -1.21
C 0.47 -0.16 -2.12
C 1.65 -1.03 -1.92
O 0.01 0.19 -3.26
H 0.13 -1.30 2.65
H -0.34 2.14 1.14
H -1.95 1.56 0.72
H -1.89 -0.14 2.42
H -0.87 1.05 3.26
H -0.79 0.76 -2.39
H 1.32 -2.05 -1.76
H 2.28 -0.98 -2.81
H 2.19 -0.72 -1.03

Product (Å), at 38 kJ/mol:
N 0.13 -0.67 2.12
N 0.07 -0.92 0.74
C -0.43 0.12 0.17
C -0.83 1.20 1.14
C -0.86 0.38 2.42
N -0.62 0.26 -1.20
C 0.28 -0.11 -2.02
C 1.65 -0.63 -1.78
O -0.00 -0.03 -3.34
H -0.05 -1.54 2.60
H -0.05 1.97 1.17
H -1.77 1.67 0.88
H -1.86 -0.05 2.57
H -0.58 0.93 3.31
H -0.91 0.29 -3.40
H 1.65 -1.72 -1.86
H 2.32 -0.23 -2.53
H 1.99 -0.38 -0.78

Bond lengths, start to saddle to product (Å; atoms in order): N6–H15 1.01, 1.32, 2.22; O9–H15 2.35, 1.31, 0.97


CC(=N)C(C)Cl → C=CC(C)=N.Cl (loss of hydrogen chloride)

Reactant (Å):
C 0.38 0.61 1.47
C -0.32 0.79 0.16
N -1.26 1.63 -0.07
C 0.06 -0.11 -0.98
C -0.14 -1.58 -0.69
Cl 1.78 0.19 -1.41
H 0.08 -0.32 1.94
H 1.46 0.57 1.33
H 0.15 1.43 2.15
H -1.46 2.17 0.77
H -0.52 0.20 -1.85
H -1.18 -1.77 -0.45
H 0.14 -2.18 -1.56
H 0.48 -1.90 0.15

Transition state (Å), 239 kJ/mol above it:
C -0.08 0.55 1.50
C -0.44 0.81 0.07
N -1.01 1.85 -0.41
C -0.23 -0.25 -0.93
C -0.10 -1.61 -0.63
Cl 2.39 -0.06 -0.88
H -0.71 -0.23 1.93
H 0.96 0.22 1.56
H -0.20 1.46 2.09
H -1.21 2.52 0.33
H -0.24 0.09 -1.95
H -0.33 -1.94 0.37
H -0.26 -2.32 -1.43
H 1.11 -1.35 -0.65

Product (Å), at 61 kJ/mol:
C -0.30 0.45 1.47
C -0.63 0.75 0.03
N -0.95 1.90 -0.43
C -0.57 -0.35 -0.95
C -0.27 -1.62 -0.66
Cl 3.12 -0.23 -0.45
H -0.95 -0.32 1.87
H 0.73 0.09 1.56
H -0.40 1.35 2.07
H -0.96 2.59 0.32
H -0.81 -0.06 -1.96
H -0.03 -1.94 0.35
H -0.25 -2.38 -1.42
H 1.93 -0.48 -0.84

Bond lengths, start to saddle to product (Å; atoms in order): C4–Cl6 1.80, 2.63, 3.73; C5–H14 1.09, 1.23, 2.48; Cl6–H14 2.92, 1.83, 1.28


C=C1B[C@H]2C[C@](F)(OCC)[C@@H]12 → BC(=C)[C@H]1C=C[C@]1(F)OCC

Reactant (Å):
C 1.29 -0.12 -3.14
C 0.50 -0.76 -2.27
B 0.11 -2.23 -1.93
C -0.86 -1.70 -0.82
C -0.01 -1.41 0.48
C -0.00 0.08 0.09
F 1.26 0.67 0.15
O -0.90 0.87 0.77
C -0.62 1.05 2.16
C -0.05 2.43 2.42
C -0.54 -0.22 -1.30
H 1.95 -0.67 -3.80
H 1.30 0.96 -3.22
H 0.41 -3.30 -2.35
H -1.88 -2.04 -0.62
H -0.52 -1.63 1.41
H 0.98 -1.85 0.49
H 0.07 0.28 2.50
H -1.56 0.92 2.68
H 0.09 2.58 3.49
H -0.72 3.19 2.04
H 0.92 2.54 1.92
H -1.28 0.47 -1.68

Transition state (Å), 110 kJ/mol above it:
C 0.95 -0.21 -3.38
C 0.48 -0.61 -2.21
B 0.46 -1.95 -1.35
C -1.09 -1.35 -0.85
C -0.21 -1.32 0.26
C -0.01 0.18 0.08
F 1.28 0.64 0.21
O -0.85 0.94 0.85
C -0.56 0.94 2.26
C 0.08 2.24 2.67
C -0.57 0.04 -1.35
H 1.62 -0.84 -3.96
H 0.67 0.74 -3.81
H 0.50 -3.11 -1.56
H -1.96 -1.95 -1.06
H -0.15 -1.95 1.13
H 1.20 -1.76 -0.34
H 0.09 0.09 2.49
H -1.51 0.79 2.76
H 0.24 2.25 3.75
H -0.57 3.08 2.41
H 1.04 2.37 2.17
H -1.20 0.85 -1.71

Product (Å), at 21 kJ/mol:
C 0.53 -0.30 -3.26
C 0.37 -0.95 -2.10
B 1.17 -2.25 -1.88
C -1.51 -1.43 -0.37
C -1.01 -1.22 0.85
C -0.04 -0.18 0.35
F 1.29 -0.58 0.49
O -0.15 1.12 0.76
C 0.05 1.30 2.16
C 0.02 2.78 2.43
C -0.61 -0.43 -1.08
H 1.25 -0.64 -3.99
H -0.04 0.59 -3.51
H 2.04 -2.52 -2.65
H -2.28 -2.08 -0.76
H -1.22 -1.63 1.83
H 0.92 -3.02 -1.00
H 1.00 0.87 2.45
H -0.75 0.79 2.70
H 0.17 2.97 3.49
H -0.94 3.21 2.14
H 0.81 3.28 1.87
H -1.13 0.46 -1.45

Changing bonds at start, saddle and product (Å; atoms numbered as listed): B3–C4 1.57, 1.74, 3.19; C5–H17 1.09, 1.59, 3.22; B3–H17 2.60, 1.26, 1.19